[R]C1CS1 with chloride: computed barriers against R (electronic energies, gas phase; relative to the pair in contact; lowest routes found; ±3 kJ/mol)

R = carbamoyl: NC(=O)C1CS1.[Cl-] → C=CC(N)=O.[S-]Cl

barrier, kJ/mol
COC(=O)C1CS1.[Cl-] → C=CC(=O)OC.[S-]Cl: 74
CC(=O)OC1CS1.[Cl-] → C=COC(C)=O.[S-]Cl: 123
NC(=O)C1CS1.[Cl-] → C=CC(N)=O.[S-]Cl: 104
O=C(O)CC1CS1.[Cl-] → C=CCC(=O)O.[S-]Cl: 140
CC(=O)CC1CS1.[Cl-] → C=CCC(C)=O.[S-]Cl: 134
C#CCC1CS1.[Cl-] → C#CCC=C.[S-]Cl: 136